Isomers, calculated energies in kcal/mol (gas phase, no zero-point energy; best shapes found; machine-learned potential)

| isomer | energy |
|---|---|
| CC(C)(N)C#N | 0 |
| CC(=N)C(C)=N | 8 ± 1 |
| CC1(C)N=C1N | 30 ± 1 |
| CC1(N)CC1=N | 41 ± 1 |

| isomer | energy |
|---|---|
| O=C1CCCN(C=S)N1 | 0 |
| O=C1CCCN(S)C=N1 | 3 ± 1 |
| O=C1CCCNN1C=S | 4 ± 1 |
| [O-]C1=N/[N+](=C\S)CCC1 | 21 ± 1 |
| O=C1CCCN2C(S)N12 | 34 ± 1 |
| O=C1CCCN=[N+]1C[S-] | 45 ± 2 |
| OC1=CCCN2C(S)N12 | 49 ± 1 |

| isomer | energy |
|---|---|
| N#C[C@]1(N)C[C@@H](O)O[SiH2]1 | 0 |
| N#CC(N)([SiH3])CC(=O)O | 17 ± 1 |
| N=C1OC(=O)CC1(N)[SiH3] | 18 ± 1 |
| N#CC(N)([SiH3])C=C(O)O | 44 ± 1 |

| isomer | energy |
|---|---|
| COCSC(=O)C(C)=O | 0 |
| C=C(O)C(=O)SCOC | 10 ± 1 |
| C=C([O-])/C(O)=[S+]/COC | 53 ± 1 |

| isomer | energy |
|---|---|
| OC1CBCCO1 | 0 |
| C[C@@H]1BC[C@H](O)O1 | 5 ± 1 |
| BC(=C)OC(C)O | 22 ± 1 |
| C[C@H](O)O[C@H]1BC1 | 43 ± 1 |

| isomer | energy |
|---|---|
| C=CC(=C)ON(C)C(C)=O | 0 |
| C=C(ONC)C(=C)C(C)=O | 12 ± 1 |
| CNOC1=C(C(C)=O)CC1 | 14 ± 1 |
| C=C1O[NH+](C)C/C1=C(/C)[O-] | 33 ± 1 |

| isomer | energy |
|---|---|
| SC1=CCCCC1 | 0 |
| CC1CCC=C1S | 3 ± 1 |
| CCCCC=C=S | 23 ± 1 |
| CC[C@H]1C[C@H]1C=S | 25 ± 1 |
| CCCCC#CS | 35 ± 1 |
| CCCC1C=C1S | 52 ± 1 |

| isomer | energy |
|---|---|
| CC(=O)NC(N)(C#N)CCC#N | 0 |
| C=C1NC(N)(CCC#N)C(=N)O1 | 14 ± 1 |
| C=C(O)NC(N)(C#N)CCC#N | 24 ± 1 |
| CC(=O)N1C(=N)C1(N)CCC#N | 34 ± 1 |

| isomer | energy |
|---|---|
| C=CC1=CNCSC1=C | 0 |
| C=C1SCNC2CC=C12 | 16 ± 1 |
| C=NC1CC=C1C(C)=S | 23 ± 1 |
| C=C1/C=C/C/C=N\CS1 | 24 ± 1 |
| C=NC1CC=C1C(=C)S | 28 ± 1 |
| C=C=C1C=CC1NCS | 49 ± 1 |

| isomer | energy |
|---|---|
| CCCC(=O)C(=O)F | 0 |
| C[C@H]1C[C@@]1(O)C(=O)F | 13 ± 1 |
| C[C@H]1CC(=O)[C@@]1(O)F | 16 ± 1 |